Lowest calculated barriers found (gas phase, electronic energies; relative to separate molecules; products apart, ions in contact; closed-shell steps only; from a machine-learned potential)

reaction, barrier, reaction energy (kJ/mol)
C[C@H](C=S)[C@@H](C)CCNN >> C/C=C/S.C=CCCNN  200 ± 3  +104 ± 3
C[C@H](C=S)[C@@H](C)CCNN >> C/C(=C/S)C(C)CCNN  261 ± 3  -10 ± 3
C[C@H](C=S)[C@@H](C)CCNN >> C=C(C)C(C)C=S.CNN  360 ± 3  +92 ± 3
C[C@@H]1C(=C=O)[C@H]1C >> C/C=C1\C(=O)C1C  212 ± 1  +52 ± 1
C[C@@H]1C(=C=O)[C@H]1C >> C=CC(C)C#CO  240 ± 1  +81 ± 1
C[C@@H]1C(=C=O)[C@H]1C >> C=CC(C)C=C=O  269 ± 1  -47 ± 1
C[C@@H]1C(=C=O)[C@H]1C >> CC1CCC1=C=O  335 ± 9  -24 ± 1
C[C@@H]1C(=C=O)[C@H]1C >> C[C@@H]1C2=C(O)[C@@]21C  411 ± 1  +169 ± 2
C[C@@H]1OCC[C@]1(C)Br >> Br.CC1=CCOC1C  200 ± 2  +85 ± 3
C[C@@H]1OCC[C@]1(C)Br >> Br.C=C1CCOC1C  201 ± 2  +97 ± 3
C[C@@H]1OCC[C@]1(C)Br >> C[C@H]1CCO[C@@]1(C)Br  203 ± 2  -20 ± 2
C[C@@H]1OCC[C@]1(C)Br >> C=CC(C)(Br)CCO  288 ± 2  +62 ± 2
C[C@@H]1OCC[C@]1(C)Br >> CC1=CC[OH+]C1C.[Br-]  336 ± 2  +227 ± 3
CCC(N)CCC#N >> CCC1CCC(=N)N1  279 ± 2  -29 ± 2
CCC(N)CCC#N >> C=C(N)CC.C=C=N  306 ± 2  +188 ± 2
CCC(N)CCC#N >> CCC1(N)CC[C]N1  361 ± 2  +144 ± 2
CCC(N)CCC#N >> CCC(N)CC=C=N  396 ± 2  +115 ± 2
CCC(N)CCC#N >> C[C@@H]1C(=N)CC[C@@H]1N  404 ± 3  +6 ± 2
CCC(N)CCC#N >> C#N.C=CC(N)CC  413 ± 2  +132 ± 2
CCC(N)CCC#N >> CC.N#CCCC=N  440 ± 2  +75 ± 2
C/C=C(/C=S)C(Br)CO >> C/C=C1\[C@@H](Br)CO[C@@H]1S  140 ± 3  -27 ± 3
C/C=C(/C=S)C(Br)CO >> Br.C=C/C(C=S)=C/CO  174 ± 3  +100 ± 3
C/C=C(/C=S)C(Br)CO >> C[C@@H]1OC[C@@H](Br)/C1=C/S  190 ± 3  -23 ± 3
C/C=C(/C=S)C(Br)CO >> C=O.CC/C(C=S)=C/Br  216 ± 3  +93 ± 3
C/C=C(/C=S)C(Br)CO >> C=C/C(=C\S)C(Br)CO  229 ± 3  +17 ± 3
C/C=C(/C=S)C(Br)CO >> C[C@@H]1OC[C@H](Br)[C@@H]1C=S  242 ± 3  -14 ± 3
C=CC[C@@H](O)[C@@H](O)CN >> C[C@@H]1C[C@@H](O)[C@H](CN)O1  241 ± 3  -44 ± 3
C=CC[C@@H](O)[C@@H](O)CN >> C[C@H]1C[C@H]([C@@H](O)CN)O1  281 ± 3  +20 ± 3
C=CC[C@@H](O)[C@@H](O)CN >> C[C@@H]1C[C@H]([C@@H](O)CN)O1  283 ± 3  +19 ± 3
C=CC[C@@H](O)[C@@H](O)CN >> C=C/C=C\C(O)CN.O  285 ± 3  +52 ± 3
C=CC[C@@H](O)[C@@H](O)CN >> C=CCC(O)[C-](O)C[NH3+]  299 ± 3  +290 ± 3
C=CC[C@@H](O)[C@@H](O)CN >> C=CC.NCC(O)C=O  375 ± 3  +62 ± 3
C=CC[C@@H](O)[C@@H](O)CN >> C[C@@H]1C[C@@H](O)[C@@H](O)[C@H]1N  381 ± 3  -67 ± 3
C=CC[C@@H](O)[C@@H](O)CN >> C=CCC(O)C=O.CN  432 ± 3  +76 ± 3
CC(N)(F)OCl.CN1C=C=NC1 >> CN1CN=C[C@@H]1N[C@@](C)(F)OCl  15 ± 4  -274 ± 4
CC(C)C(C)(C)OC=O >> C=C(C)C(C)C.O=CO  191 ± 2  +68 ± 2
CC(C)C(C)(C)OC=O >> CC(C)=C(C)C.O=CO  197 ± 2  +65 ± 2
CC(C)C(C)(C)OC=O >> CC(C)C(C)(C)O.[C-]#[O+]  294 ± 2  +44 ± 2
CC(C)C(C)(C)OC=O >> CC(C)C(C)C.O=C=O  308 ± 2  -67 ± 2
CC(C)C(C)(C)OC=O >> CC(CC=O)C(C)(C)O  379 ± 2  +42 ± 2